[1,2] hydrogen shift, calculated barrier (electronic energies, gas phase; relative to separate molecules; closed-shell steps only; machine-learned potential, ±3 kJ/mol)

barrier in kJ/mol
O=C=C=C1ONCN1O | O=C=C=C1ONC[NH+]1[O-] | 248
C/C=C(/C)SN.C/C=C1\CON1 | C/C=C(/C)[SH]=N.C/C=C1\CON1 | 303
OCO[C@H]1[C@H]2CN12 | OCOC1[C-]2C[NH+]21 | 250
NCC1=NCCN=C1 | NCC1=NCC=[NH+][CH-]1 | 267
O=C(Cl)C(=O)C1=NNCC1 | O=C(Cl)/C([O-])=C1/CCN=[NH+]1 | 266
CN(C#CO)/C(F)=C/[SiH3] | C[N+](=C=C[O-])/C(F)=C/[SiH3] | 232
CC1=NNC(C)(F)C1 | CC1=[NH+][N-]C(C)(F)C1 | 284
CC1=CN(N)C(=O)C1 | CC1C=C([O-])[N+](N)=C1 | 212
CCCC=C=NCC1CN1C | CCCC=C=NCC1[CH-][NH+]1C | 283
C[BH2-]/[O+]=C/Cc1ccco1 | C[BH2-]OC/C=C1\C=CC=[O+]1 | 193
CCCC=C=NCC1CN1C | CCCC=C=NC[C-]1C[NH+]1C | 302
Cc1c(S)[nH][nH]c1=S | CC1=C([S-])[NH+]=NC1S | 213